Calculated barriers (gas phase, no zero-point energy; relative to separate molecules; closed-shell steps only; from a machine-learned potential)

From C=N.CCO

| product | barrier (kcal/mol) |
|---|---|
| CCOCN | 40.0 ± 0.3 |
| CCNCO | 73.7 ± 0.3 |
| CCO.[CH]N | 74.2 ± 0.4 |
| CCONC | 75.9 ± 0.3 |
| CCOC=N.[H][H] | 82.1 ± 0.3 |

From CC(=O)CC=N.[SiH4]

| product | barrier (kcal/mol) |
|---|---|
| CC(CC=N)O[SiH3] | 36.9 ± 0.5 |
| C[C@]1(O)C[C@@H]1N[SiH3] | 58.9 ± 0.5 |
| CC(=O)[SiH3].CC=N | 75.1 ± 0.5 |

From Br.COCC=N

| product | barrier (kcal/mol) |
|---|---|
| C=N.COCBr | 58.4 ± 0.4 |

From N=CC1CO1

| product | barrier (kcal/mol) |
|---|---|
| C=[O+][CH-]C=N | 50.3 ± 2.0 |
| N=CCC=O | 53.5 ± 2.0 |
| CC(=O)C=N | 64.1 ± 2.1 |
| OCC1C=N1 | 67.3 ± 2.0 |
| C1O[C@H]2N[C@@H]12 | 78.8 ± 2.0 |
| N=C=CCO | 80.3 ± 0.4 |

From C=N.CN

| product | barrier (kcal/mol) |
|---|---|
| CNCN | 37.4 ± 0.3 |
| CNC=N.[H][H] | 72.2 ± 0.3 |
| NCCN | 82.4 ± 0.3 |

From COC=N.[SiH4]

| product | barrier (kcal/mol) |
|---|---|
| CO/C=N\[SiH3].[H][H] | 48.1 ± 0.4 |
| COCN[SiH3] | 49.2 ± 0.3 |
| C=N.CO[SiH3] | 51.6 ± 0.4 |
| C.N=CO[SiH3] | 74.4 ± 0.4 |

From C=CC(=C)OC.N=CC1CC1

| product | barrier (kcal/mol) |
|---|---|
| COC1=CCNC(C2CC2)C1 | 26.8 ± 0.8 |
| COC1=CCC(C2CC2)NC1 | 30.9 ± 0.8 |
| C=C(OC)C(C)C1(C=N)CC1 | 87.1 ± 0.9 |

From C/C=C(\C)C(C)(S)CO

| product | barrier (kcal/mol) |
|---|---|
| CC[C@]1(C)S[C@]1(C)CO | 48.6 ± 0.7 |
| CC[C@]1(C)S[C@@]1(C)CO | 51.2 ± 0.6 |
| C/C=C\C.CC(=S)CO | 72.5 ± 0.6 |